Computed reactions, easiest found (electronic energies, gas phase; products apart)

reaction, barrier, reaction energy (kcal/mol)
COC(N)SN=O >> COC=N.ON=S  17.1 ± 0.5  12.7 ± 0.6
COC(N)SN=O >> COC(N)=S.N=O  30.2 ± 0.5  1.9 ± 0.5
C#CC(O)SC=C=C >> C=C(C=S)C=C=CO  21.8 ± 0.6  -23.4 ± 0.6
C#CC(O)SC=C=C >> C#CC=O.C=CC=S  33.1 ± 0.6  -2.5 ± 0.6
C#CC(O)SC=C=C >> C#C/C(O)=[S+]\[CH-]C=C  37.7 ± 0.6  11.7 ± 2.1
C#CC(O)SC=C=C >> C#CC=O.C=C=CS  47.7 ± 0.6  14.5 ± 0.6
CC(CCS)C(=O)F >> CC1CCSC1=O.F  36.1 ± 0.6  0.1 ± 0.6
CC(CCS)C(=O)F >> C[C@@H]1CCS[C@@]1(O)F  42.7 ± 0.6  1.8 ± 0.6
CC(CCS)C(=O)F >> CC(=C=O)CCS.F  62.0 ± 0.6  33.2 ± 0.6
CC(CCS)C(=O)F >> C/C=C(/O)F.C=CS  68.3 ± 0.6  48.5 ± 0.6
CC(CCS)C(=O)F >> C=CC(C)C(=O)F.S  75.8 ± 0.6  22.5 ± 0.6
CC(CCS)C(=O)F >> C/C(CCS)=C(\O)F  83.3 ± 0.6  23.6 ± 0.6
CC(CCS)C(=O)F >> CCCCSC(=O)F  88.0 ± 0.6  -0.2 ± 0.6
CC(CCS)C(=O)F >> CC(F)CCS.[C-]#[O+]  95.5 ± 0.6  17.5 ± 0.6